Calculated reactions (gas phase, electronic energies; relative to separate molecules; products apart, ions in contact; closed-shell steps only; machine-learned potential)

O=C1SCC([CH3:1])=C1[NH2:2]>>O=C1SCC(=[CH2:1])C1=[NH:2].[H:3][H:4]
broken C1–H3, N2–H4; formed H3–H4
barrier 3.12 ± 0.02 eV   reaction energy 1.91 ± 0.02 eV

NC1=C([CH3:1])C[S:3][C:2]1=O>>NC(C(C[SH:3])=[CH2:1])=[C:2]=O
broken C1–H4, C2–S3; formed S3–H4
barrier 3.80 ± 0.03 eV   reaction energy 2.00 ± 0.02 eV

CC1=[C:1]([NH2:2])[C:3](=[O:4])SC1>>CC(CS[C:3][OH:4])=[C:1]=[NH:2]
broken C1–C3, N2–H5; formed O4–H5
barrier 4.04 ± 0.02 eV   reaction energy 3.65 ± 0.02 eV

OC1=C(F)[S:1][CH2:2]1>>OC(C(F)=[S:1])=[CH2:2]
broken S1–C2
barrier 1.15 ± 0.02 eV   reaction energy -0.75 ± 0.02 eV

FC1=[C:2]([OH:1])CS1>>FC1=[S+]C[CH:2]1[O-:1]
broken O1–H3; formed C2–H3
barrier 2.79 ± 0.02 eV   reaction energy 2.03 ± 0.02 eV

FC1=[C:2]([OH:1])[CH2:3]S1>>FC(S[CH3:3])=[C:2]=[O:1]
broken O1–H4, C2–C3; formed C3–H4
barrier 3.75 ± 0.02 eV   reaction energy 0.07 ± 0.02 eV

SC[SH:1].c1c[cH:3][nH][cH:2]1>>SC[S:1][CH:2]1C=C[CH2:3]N1
broken S1–H4; formed S1–C2, H4–C3
barrier 1.53 ± 0.02 eV   reaction energy 0.12 ± 0.02 eV

SC[SH:1].c1c[cH:2][cH:3][nH]1>>SC[S:1][CH:3]1NC=C[CH2:2]1
broken S1–H4; formed S1–C3, H4–C2
barrier 1.85 ± 0.02 eV   reaction energy -0.02 ± 0.02 eV

SC[SH:1].c1c[cH:2][cH:3][nH]1>>SC[S:1][CH:2]1C=CN[CH2:3]1
broken S1–H4; formed S1–C2, H4–C3
barrier 1.89 ± 0.03 eV   reaction energy 0.09 ± 0.02 eV

S[CH2:1]S.c1c[cH:3][nH][cH:2]1>>S[CH:1](S)[CH:3]1C=C[CH2:2]N1
broken C1–H4; formed C1–C3, H4–C2
barrier 2.57 ± 0.02 eV   reaction energy 0.10 ± 0.02 eV

CC/C(=[CH:1]\OC)[CH2:2][PH2:3]>>CCC([CH:1](OC)[PH2:3])=[CH2:2]
broken C2–P3; formed C1–P3
barrier 2.01 ± 0.02 eV   reaction energy 0.14 ± 0.02 eV

C1CC1[CH2:1][SH:2].N[NH2:3]>>N[NH:3][CH2:1]C1CC1.[SH2:2]
broken C1–S2, N3–H4; formed C1–N3, S2–H4
barrier 2.93 ± 0.02 eV   reaction energy 0.11 ± 0.02 eV

CCC[SH:1].[O:2]=[O+:3][O-:4]>>CCC[S+:1]=[O:2].[O-:3][OH:4]
broken S1–H5, O2–O3; formed S1–O2, H5–O4
barrier 0.36 ± 0.02 eV   reaction energy -2.06 ± 0.09 eV

CC[CH2:1]S.O=[O+][O-:2]>>CC[CH:1]=[SH+].[O-]O[OH:2]
broken C1–H3; formed H3–O2
barrier 0.80 ± 0.09 eV   reaction energy 0.47 ± 0.09 eV

CC/C([NH2:1])=[C:2](/CC)ON>>CCC(=[NH:1])[CH:2](CC)ON
broken N1–H3; formed C2–H3
barrier 2.89 ± 0.03 eV   reaction energy -0.21 ± 0.03 eV

CC/C(=C(\ON)[CH2:2][CH3:3])[NH2:1]>>CCC(C(ON)=[CH2:2])=[NH:1].[CH4:3]
broken N1–H4, C2–C3; formed C3–H4
barrier 3.05 ± 0.03 eV   reaction energy 0.59 ± 0.03 eV

CC/C(ON)=C(/[CH2:1]C)[NH2:2]>>CC[C-](ON)/C(=[CH:1]/C)[NH3+:2]
broken C1–H3; formed N2–H3
barrier 3.45 ± 0.03 eV   reaction energy 2.61 ± 0.03 eV

C1COC(C([NH:3][CH2:2][CH3:1])=[O:4])=N1>>C1COC(C(=[NH:3])[OH:4])=N1.[CH2:1]=[CH2:2]
broken C1–H5, C2–N3; formed O4–H5
barrier 2.79 ± 0.03 eV   reaction energy 1.54 ± 0.03 eV

CCNC(=O)C1=N[CH2:1][CH2:2][O:3]1>>CCNC(=O)C(/N=[CH:1]\[CH3:2])=[O:3]
broken C1–H4, C2–O3; formed C2–H4
barrier 2.95 ± 0.03 eV   reaction energy -0.02 ± 0.03 eV